Easiest reactions found, calculated (gas phase, no zero-point energy; reactants and products apart)

# C=C1C=CBO1.ClC12OP1CP2
* C=C1OB[C@H]2CPC(Cl)=[O+][P-][C@@H]12, barrier 50.2 ± 1.2 kcal/mol, ΔE 4.8 ± 0.9 kcal/mol
# NC1CN1CN=S
* C=NSC/N=C/N, barrier 31.4 ± 2.1 kcal/mol, ΔE -40.7 ± 2.1 kcal/mol
* C=NS.NC1C=N1, barrier 32.6 ± 2.1 kcal/mol, ΔE 11.6 ± 2.1 kcal/mol
* C=NS.NC1=NC1, barrier 35.1 ± 2.1 kcal/mol, ΔE 2.8 ± 2.1 kcal/mol
* NC1CN2CN2S1, barrier 36.9 ± 2.1 kcal/mol, ΔE -8.7 ± 2.1 kcal/mol
* NC1CN1/C=N/S, barrier 47.9 ± 2.1 kcal/mol, ΔE -23.4 ± 2.1 kcal/mol
* NCC/N=C\N=S, barrier 49.2 ± 2.1 kcal/mol, ΔE -15.5 ± 2.1 kcal/mol
* [CH2-]/[N+](=C\N)CN=S, barrier 51.0 ± 2.1 kcal/mol, ΔE 23.1 ± 2.1 kcal/mol
* N=CCNCN=S, barrier 61.5 ± 2.1 kcal/mol, ΔE -13.7 ± 2.1 kcal/mol
# C/C=N\NC=N
* CC1[N-]NC=[NH+]1, barrier 33.4 ± 0.4 kcal/mol, ΔE 20.6 ± 0.4 kcal/mol
* C/C=N\N=C\N, barrier 41.9 ± 0.4 kcal/mol, ΔE -5.6 ± 0.4 kcal/mol
* C/C=[NH+]\[N-]C=N, barrier 64.7 ± 0.4 kcal/mol, ΔE 17.1 ± 0.4 kcal/mol
* CC1N=NCN1, barrier 73.1 ± 0.4 kcal/mol, ΔE -4.5 ± 0.4 kcal/mol